Calculated reaction energies (gas phase, electronic energies; from a machine-learned potential, ±3 kJ/mol)

C=C1C(Br)=C(C)C(C)N1C
  C=[N+]1[C-](C)C(Br)=C(C)C1C   reaction energy +104 kJ/mol
  C=C/C(C)=C(/Br)C(=C)NC   reaction energy +78 kJ/mol